Retro-[2+2] cycloaddition: 10 computed examples (electronic energies, gas phase; products apart; closed-shell steps only; machine-learned potential)

barrier, reaction energy in kJ/mol
- NC1N=CN1 → C#N.N=CN: 196 ± 2, -41 ± 1
- CC/N=C(/O)N1OC(=O)O1 → CC/N=C(/O)N=O.O=C=O: 132 ± 9, -138 ± 9
- FC1(S)OC=C1Cl → C#CCl.O=C(F)S: 264 ± 2, +6 ± 2
- C=C(C)N1C[C@H]([SiH3])[C@H]1OC → C=NC(=C)C.CO/C=C/[SiH3]: 265 ± 3, +64 ± 3
- C=C1CC(Br)C1=O → C=C=C=O.C=CBr: 267 ± 3, +182 ± 2
- CON(C)[C@H]1OC[C@@H]1C → C=CC.CON(C)C=O: 234 ± 3, -12 ± 3
- B[C@H]1OC[C@@]1(C)CC → BC=O.C=C(C)CC: 284 ± 3, +47 ± 2
- CC(C)=C1CNC1=O → C=C=C(C)C.N=C=O: 271 ± 2, +91 ± 2
- OC1CS[SiH2]1 → C=CO.[SiH2]=S: 148 ± 2, +93 ± 2
- CC1=CCC1=O → C#CC.C=C=O: 275 ± 1, +154 ± 1